Addition, calculated (gas phase, no zero-point energy; relative to separate molecules; closed-shell steps only; ±0.03 eV)

(reaction energy; eV)
- O=[O+][O-].OCC[SiH2]Cl → OOOC(O)C[SiH2]Cl: -2.32
- C=CC(=C)C.O=C[SiH2]Cl → C/C=C(/C)C[SiH](Cl)C=O: -1.43
- C=C/C=C/OC.C[Si](C)(C)[SiH2]Cl → COC/C=C\C[SiH](Cl)[Si](C)(C)C: -1.09
- FC(F)(F)O[SiH2]Cl.c1c[nH]cn1 → FC(F)(F)O[Si@@H](Cl)[C@H]1C=NCN1: -0.14
- Cl[SiH2]C1CC1.c1cc[nH]c1 → Cl[Si@@H](C1CC1)[C@@H]1C=CCN1: -0.04
- FC(F)(F)[SiH2]Cl.Nc1ccccc1 → NC1=C[C@@H]([Si@@H](Cl)C(F)(F)F)C=CC1: -0.05
- CS[SiH2]Cl.Nc1ccccc1 → CS[SiH](Cl)C1(N)C=CCC=C1: +0.30
- FC(F)[SiH2]Cl.Oc1ccccc1 → OC1=CCC=C[C@@H]1[Si@@H](Cl)C(F)F: -0.03
- C=C(C)[SiH2]Cl.Oc1ccccc1 → CC(COc1ccccc1)[SiH2]Cl: -0.59
- Cl[SiH2]C1CO1.c1ccoc1 → Cl[SiH2][C@@H]1O[C@H]1[C@@H]1C=CCO1: -0.29